Calculated reaction energies (electronic energies, gas phase; products apart; ±0.8 kcal/mol)

From NCSC1C=C(F)C(=O)B1O
- NC=S.O=C1B(O)C=CC1F: ΔE = 8.0 kcal/mol
- O=C1C(F)=CC2[NH2+]CS[B-]12O: ΔE = 1.2 kcal/mol
- C=N.O=C1B(O)C(S)C=C1F: ΔE = 24.2 kcal/mol
- NC/[S+]=C/C=C(/F)C1=[B-](O)O1: ΔE = 20.1 kcal/mol  ([1,5] shift of a group)
- NC[S+]1[C-]2C(F)C(=O)B(O)C21: ΔE = 59.7 kcal/mol